Isomers by computed energy, kJ/mol (electronic energies, gas phase; best shapes found; machine-learned potential, ±3 kJ/mol)

| isomer | energy |
|---|---|
| CBNCOC(F)(F)F | 0 |
| BNC(C)OC(F)(F)F | 29 |
| C[BH-]1[NH2+]C1OC(F)(F)F | 125 |
| C[BH2-]/[NH+]=C\OC(F)(F)F | 173 |

| isomer | energy |
|---|---|
| CC(C)=C1CCCSC1N | 0 |
| CC(C)=C(C=N)CCCS | 40 |
| CC(C)/C(=C/N)CCC=S | 64 |
| C=CCC(=C(C)C)C(N)S | 87 |

| isomer | energy |
|---|---|
| O=C(F)C1=C(O)COC1 | 0 |
| C=C(C(=O)F)C(O)C=O | 29 |
| O=C[C@@]1(O)C[C@@H]1C(=O)F | 47 |
| C=C1C(O)=COC1(O)F | 77 |
| C=C1[C@@H](C=O)O[C@]1(O)F | 133 |

| isomer | energy |
|---|---|
| C[C@@H]1N=C2CCN2[C@H]1N | 0 |
| CC/N=C1/CCN1C=N | 3 |
| CC(C=N)/N=C1/CCN1 | 12 |

| isomer | energy |
|---|---|
| CC(=S)C(C)CCC=N | 0 |
| C/C(S)=C(/C)CCC=N | 10 |
| CC(=S)[C@@]1(C)CC[C@@H]1N | 14 |
| C=CC(N)/C(C)=C(/C)S | 35 |
| C[C@H]([S-])[C@@]1(C)CCC1=[NH2+] | 170 |

| isomer | energy |
|---|---|
| C=C=NC1=CC(=N)CC1 | 0 |
| C=C/N=C1/CCC2=NC21 | 169 |
| C=C=N[C@@]12CC[C@@]13N[C@H]32 | 339 |